Calculated start, saddle point and product (gas phase, no zero-point energy; ±0.5 kcal/mol)

CC#[O+].O=[N+]([O-])CCl → CC(=[OH+])O/[N+]([O-])=C/Cl (addition)

Reactant (Å):
C -2.38 -0.86 0.47
Cl -3.76 0.08 0.05
N -1.08 -0.13 0.20
O -0.07 -0.79 0.46
O -1.07 1.00 -0.23
H -2.36 -1.08 1.54
H -2.32 -1.77 -0.11
C 2.06 0.73 -0.88
C 2.21 0.28 0.47
O 2.45 -0.02 1.52
H 1.94 -0.15 -1.51
H 1.15 1.34 -0.92
H 2.96 1.30 -1.14

Transition state (Å), 31 kcal/mol above it:
C -1.72 -0.76 0.77
Cl -3.10 -0.65 1.75
N -1.58 0.24 -0.19
O -0.30 0.10 -0.90
O -2.15 1.25 -0.35
H -0.52 -0.43 1.28
H -1.46 -1.74 0.37
C 2.04 0.41 -0.83
C 0.80 0.11 -0.09
O 0.72 -0.12 1.11
H 1.97 0.04 -1.85
H 2.15 1.50 -0.86
H 2.89 -0.02 -0.30

Product (Å), at +2 kcal/mol:
C -2.28 -1.07 0.28
Cl -3.77 -1.21 1.03
N -1.60 0.01 0.45
O -0.20 -0.26 -0.49
O -1.70 1.08 0.98
H 0.08 1.31 1.33
H -1.86 -1.85 -0.33
C 2.09 0.14 -0.91
C 0.85 0.36 -0.12
O 0.94 1.14 0.89
H 1.87 -0.41 -1.82
H 2.54 1.11 -1.12
H 2.78 -0.42 -0.28

Bond lengths, start to saddle to product (Å; atoms in order): C1–H6 1.09, 1.35, 3.51; O4–C9 2.51, 1.37, 1.27; H6–O10 4.92, 1.29, 0.98


C=[O+]C.FCCl → C[O+](CF)CCl

Reactant (Å):
C 0.07 2.58 -0.82
F 0.13 2.46 0.53
Cl -0.55 1.05 -1.50
H 1.06 2.74 -1.22
H -0.64 3.36 -1.09
C -0.71 -0.42 0.89
O 0.34 -1.08 0.95
C 0.43 -2.39 0.29
H -1.60 -0.81 0.41
H -0.70 0.55 1.39
H 0.85 -3.06 1.04
H -0.56 -2.70 -0.04
H 1.12 -2.25 -0.54

Transition state (Å), 36 kcal/mol above it:
C 1.09 1.65 0.04
F 0.70 2.17 1.10
Cl -1.37 1.06 -1.11
H 1.73 0.79 0.12
H 0.91 2.21 -0.87
C -1.39 -0.01 0.35
O -0.10 -0.43 0.60
C 0.29 -1.58 -0.18
H -2.07 -0.83 0.12
H -1.74 0.60 1.18
H 1.32 -1.80 0.09
H -0.34 -2.43 0.09
H 0.20 -1.37 -1.24

Product (Å), at -2 kcal/mol:
C 0.96 0.92 0.44
F 0.57 1.70 1.43
Cl -1.72 1.03 -1.24
H 1.90 0.43 0.65
H 0.91 1.43 -0.51
C -1.44 0.25 0.28
O -0.03 -0.19 0.40
C 0.36 -1.27 -0.53
H -2.02 -0.66 0.37
H -1.59 0.93 1.11
H 1.35 -1.59 -0.21
H -0.36 -2.06 -0.38
H 0.35 -0.88 -1.54

Bond lengths, start to saddle to product (Å; atoms in order): C1–Cl3 1.79, 2.78, 3.17; C1–O7 4.08, 2.47, 1.49; Cl3–C6 2.81, 1.81, 1.74